Addition: 23 computed examples (gas phase, electronic energies; relative to separate molecules; closed-shell steps only)

(barrier, reaction energy; kcal/mol)
- C=C/C=C/OC.ClCBr → C=C[C@H](COC)[C@@H](Cl)Br: 87 ± 1, -19 ± 1
- C1=CCC=C1.FCCCl → FC[C@H](Cl)[C@H]1C=CCC1: 51 ± 1, -21 ± 1
- C=C/C=C\OC.FC(F)(F)OCCl → CO/C=C\CCC(Cl)OC(F)(F)F: 82 ± 1, -26 ± 1
- C=[N+](C)[O-].[SiH3]CCl → CN(O)CC([SiH3])Cl: 38 ± 1, -21 ± 1
- CC#CCCl.c1ccoc1 → C=C=C(CCl)C1C=COC1: 44 ± 1, -6 ± 1
- C=CC(=C)OC.CC(=O)CCl → C=C[C@](C)(OC)[C@@H](Cl)C(C)=O: 45 ± 2, -15 ± 1
- C=C(C)CCl.NO → CC(CCl)CNO: 53 ± 1, -19 ± 1
- C#N.CCCCl → CC(C=N)CCl: 92 ± 1, -9 ± 1
- C1=CCC=C1.CP(C)CCl → CP(CCl)CC1C=CCC1: 58 ± 1, -18 ± 1
- C=CO.ClCOc1ccccc1 → O=CCC1CC=CC=C1OCCl: 45 ± 1, 0 ± 1
- C1=CCC=C1.CC(=O)OCCl → O=C(CC1C=CCC1)OCCl: 50 ± 1, -18 ± 1
- C#N.C=C(C)CCl → C/C(=C/Cl)CC=N: 36 ± 1, -10 ± 1
- CC(=O)P(C)O.ClC1=CC12CS2 → CC(=O)P(C)O[C@H]1[C@H](Cl)[C@@]12CS2: 50 ± 1, -33 ± 1
- C=CC(=C)C.FCCl → C=C(C)CCC(F)Cl: 85 ± 1, -25 ± 1
- C=CC(=C)C.[CH2-][S+](C)C → C=CC(C)(C)C[S+]([CH2-])C: 37 ± 1, -18 ± 1
- CC(=O)O.CSCCl → CC(O)(O)CSCCl: 80 ± 1, 1 ± 1
- CC(=O)O.N#CCCCl → CC(O)(O)N=C=CCCl: 46 ± 1, 29 ± 1
- C=COC.ClCBr → CO[C@H](C)[C@H](Cl)Br: 70 ± 1, -24 ± 1
- C#N.CCCl → N=CCCCl: 95 ± 1, -8 ± 1
- C=CC=C.OB(O)CCl → C/C=C/COB(O)CCl: 72 ± 1, -10 ± 1
- [SiH3]CCl.c1ccoc1 → ClC[SiH2]C1CC=CO1: 70 ± 1, -10 ± 1
- CC#CCCl.Cl → C/C(Cl)=C\CCl: 40 ± 1, -30 ± 1
- C=C(C)CCl.C=CO → C=C(CCl)CCCO: 39 ± 1, -18 ± 1